Calculated reaction path (gas phase, electronic energies; ±0.5 kcal/mol)

ONCCBr → Br.C=CNO (loss of hydrogen bromide)

11
reactant, positions in Å
O 0.05 -0.41 -1.79
N -0.82 0.36 -0.94
C -0.66 -0.15 0.41
C 0.77 -0.17 0.92
Br 1.48 1.64 1.04
H -0.55 -0.72 -2.47
H -0.41 1.29 -0.97
H -1.28 0.47 1.05
H -1.04 -1.17 0.43
H 0.83 -0.58 1.92
H 1.43 -0.70 0.24

11
transition state, 62 kcal/mol above the reactant
O -0.94 -1.12 -1.62
N -0.80 0.11 -0.90
C -0.31 -0.19 0.39
C 0.48 0.72 1.09
Br 2.92 -0.04 0.39
H -1.84 -1.08 -1.94
H -0.09 0.63 -1.42
H -0.85 -0.96 0.92
H 0.88 -0.56 0.37
H 0.82 1.64 0.65
H 0.69 0.55 2.13

11
product, 17 kcal/mol relative to the reactant
O -0.67 -1.29 -1.44
N -0.71 0.02 -0.88
C -0.61 -0.05 0.51
C 0.04 0.85 1.27
Br 2.99 -0.32 -0.62
H -1.48 -1.32 -1.96
H 0.07 0.52 -1.29
H -1.17 -0.86 0.94
H 1.94 -0.30 0.35
H 0.59 1.67 0.84
H -0.03 0.79 2.34

Changing bonds at start, saddle and product (Å; atoms numbered as listed): C3–H9 1.09, 1.25, 2.57; C4–Br5 1.95, 2.65, 3.69; Br5–H9 3.83, 2.10, 1.42